Easiest reactions found, calculated (gas phase, no zero-point energy; reactants and products apart; from a machine-learned potential)

CCC1=CC1.[N-]=[N+]=N
→ CC[C@@]12C[C@@H]1N=NN2: Ea = 15.7 ± 0.6 kcal/mol, reaction energy -48.4 ± 0.6 kcal/mol
→ CC[C@@]12C[C@@H]1NN=N2: Ea = 16.1 ± 0.6 kcal/mol, reaction energy -48.9 ± 0.6 kcal/mol
→ CCC1(N=[N+]=[N-])CC1: Ea = 16.3 ± 0.6 kcal/mol, reaction energy -43.5 ± 0.6 kcal/mol
→ CC[C@@H]1C[C@H]1N=[N+]=[N-]: Ea = 18.6 ± 0.6 kcal/mol, reaction energy -41.5 ± 0.6 kcal/mol
→ CC[C@@]12C[C@@H]1N2N=N: Ea = 41.6 ± 0.8 kcal/mol, reaction energy 2.1 ± 0.6 kcal/mol

Nc1ccc(C2=CC2)cc1.[N-]=[N+]=N
→ [N-]=[N+]=NC1(c2ccc(N)cc2)CC1: Ea = 29.5 ± 2.2 kcal/mol, reaction energy -39.6 ± 0.9 kcal/mol
→ NC1=CC=C(C2=CC2)[C@@H]2N=NN[C@H]12: Ea = 34.5 ± 0.9 kcal/mol, reaction energy 6.5 ± 0.9 kcal/mol
→ NC1=CC=C(C2=CC2)[C@@H]2NN=N[C@H]12: Ea = 34.7 ± 0.9 kcal/mol, reaction energy 2.3 ± 0.9 kcal/mol
→ C=C(/C=N/N=N)c1ccc(N)cc1: Ea = 34.7 ± 0.9 kcal/mol, reaction energy -38.5 ± 0.9 kcal/mol
→ NC1=C[C@@H]2NN=N[C@]2(C2=CC2)C=C1: Ea = 36.4 ± 0.9 kcal/mol, reaction energy 13.3 ± 0.9 kcal/mol
→ [N-]=[N+]=NC1(C2=CC2)C=CC(N)=CC1: Ea = 43.4 ± 0.9 kcal/mol, reaction energy 20.0 ± 0.9 kcal/mol

N#CC1=CC1.[N-]=[N+]=N
→ N#C[C@@]12C[C@@H]1NN=N2: Ea = 13.9 ± 0.6 kcal/mol, reaction energy -46.6 ± 0.6 kcal/mol
→ N#C[C@@]12C[C@@H]1N=NN2: Ea = 14.3 ± 0.6 kcal/mol, reaction energy -46.5 ± 0.6 kcal/mol
→ [N-]=[N+]=NC(=N)C1=CC1: Ea = 24.5 ± 0.6 kcal/mol, reaction energy -11.4 ± 0.6 kcal/mol
→ C=C(C#N)/C=N\N=N: Ea = 39.2 ± 0.6 kcal/mol, reaction energy -37.1 ± 0.6 kcal/mol

Br.C1=CC1
→ C=CCBr: Ea = 21.3 ± 0.3 kcal/mol, reaction energy -53.3 ± 0.3 kcal/mol
→ C/C=C\Br: Ea = 30.9 ± 0.3 kcal/mol, reaction energy -54.2 ± 0.3 kcal/mol
→ BrC1C=C1.[H][H]: Ea = 46.7 ± 0.3 kcal/mol, reaction energy 11.8 ± 0.3 kcal/mol

Br.FC(F)(F)C1=CC1
→ C=C(CBr)C(F)(F)F: Ea = 26.4 ± 0.6 kcal/mol, reaction energy -53.3 ± 0.6 kcal/mol
→ FC(F)(F)[C@@H]1C[C@H]1Br: Ea = 31.1 ± 2.1 kcal/mol, reaction energy -48.2 ± 0.6 kcal/mol
→ C/C(=C\Br)C(F)(F)F: Ea = 39.5 ± 0.6 kcal/mol, reaction energy -55.4 ± 0.6 kcal/mol

Br.CSC1=CC1
→ CSC1(Br)CC1: Ea = 6.3 ± 0.4 kcal/mol, reaction energy -41.0 ± 0.5 kcal/mol
→ CS/C(C)=C/Br: Ea = 34.1 ± 0.4 kcal/mol, reaction energy -49.4 ± 0.5 kcal/mol